Lowest calculated barriers found (gas phase, no zero-point energy; reactants and products apart; closed-shell steps only; ±0.8 kcal/mol)

Start: CCCC(C)Br.O=C/N=C/CCl

| product | barrier (kcal/mol) | reaction energy (kcal/mol) |
|---|---|---|
| CCC[C@H](Br)C[C@H](CCl)/N=C\O | 44.6 | -20.5 |
| C[C@H](Br)CCC[C@H](CCl)/N=C\O | 45.7 | -18.9 |
| C[C@H](Br)C[C@@H](C)[C@H](CCl)/N=C\O | 48.0 | -18.2 |
| CCCC(Br)CO/C=N\CCCl | 68.1 | -5.6 |
| C[C@H](Br)CCC[C@H](O)/N=C/CCl | 76.5 | -11.8 |

Start: C/C=C/CCCl.N=C=C=CO

| product | barrier (kcal/mol) | reaction energy (kcal/mol) |
|---|---|---|
| CCC(CCCl)/C(C#N)=C\O | 20.7 | -61.2 |
| C[C@H]1/C(=C\O)[C]N[C@@H]1CCCl | 23.2 | -27.9 |
| CCC(CCCl)C(=C=N)C=O | 27.6 | -45.6 |
| C[C@H](/C=C/CCl)[C@H](O)C=C=N | 32.3 | -29.9 |
| C=CC(CCCl)C(=N)/C=C/O | 36.6 | -41.5 |
| CC(/C=C/CCl)NC=C=CO | 39.4 | -16.4 |

Start: C[SiH2]C#CC(C)O

| product | barrier (kcal/mol) | reaction energy (kcal/mol) |
|---|---|---|
| C=CC#C[SiH2]C.O | 70.1 | +11.1 |
| C[SiH2]/C=C1/OC1C | 76.0 | +8.0 |
| C#C[SiH2]C.CC=O | 78.8 | +15.8 |
| CC=C=C=[SiH]C.O | 80.6 | +35.8 |
| C.CC(O)=C=C=[SiH2] | 88.3 | +49.5 |
| C[SiH2]C1=COC1C | 108.2 | +3.8 |